Calculated reactions, lowest barriers found (electronic energies, gas phase; reactants and products apart; closed-shell steps only; machine-learned potential)

product, reaction energy, barrier (kcal/mol)

# C=C(N)C(=C)C(=C)OC
C=C(OC)C1=C(N)CC1	0.4 ± 0.6	40.6 ± 0.6
COC1=C(C)C(=N)CC1	-25.3 ± 0.6	66.7 ± 2.1


# C#CC1SC=C1C
C#C/C=C(\C)C=S	-9.9 ± 0.5	22.4 ± 0.5
C#C/C=C(/C)C=S	-8.9 ± 0.5	30.8 ± 2.1


# C=CP(C)Cl.FC12CN1CP2
C[C@H](P(C)Cl)P1CN2C[C@@]21F	-29.6 ± 0.8	35.2 ± 0.8
C/P=C/CCN1CPC1(F)Cl	-17.3 ± 0.8	67.9 ± 0.8


# CC(=O)OCC(O)=S
CC(=O)OCC(=O)S	-2.4 ± 0.6	29.3 ± 0.6
CC1(O)OCC(=S)O1	6.9 ± 0.6	36.6 ± 0.6
CC1(O)OCC(=O)S1	2.8 ± 0.6	38.8 ± 0.6
CC(=O)OC(=S)CO	12.2 ± 0.6	50.6 ± 0.6
COC(C)=O.O=C=S	-10.6 ± 0.6	58.1 ± 0.6
C=C(O)SOC(C)=O	20.7 ± 0.6	59.1 ± 0.6


# C#C[C@H](C)O[C@H](C)O
C=C=CC.CC(=O)O	-14.8 ± 0.3	43.9 ± 0.3
C#CC(C)O.CC=O	13.3 ± 0.3	46.6 ± 0.3
C=C1O[C@@H](C)O[C@H]1C	-29.5 ± 0.3	58.9 ± 0.3
CC=C=CO.CC=O	11.5 ± 0.3	59.3 ± 0.4
CC=C=COC(C)O	-1.3 ± 0.3	67.0 ± 0.3
C[C@@H]1OC=C[C@H](C)O1	-30.1 ± 0.3	76.5 ± 0.3


# CC(C)=CO[SiH3]
CC(C)/C=[O+]/[SiH2-]	48.7 ± 0.5	65.2 ± 0.4
CC1=CO[SiH2]C1.[H][H]	11.4 ± 0.4	70.2 ± 0.4
C=C(C)C=O.[SiH4]	41.1 ± 0.4	71.5 ± 0.4
CC(C)=C=O.[SiH4]	45.4 ± 0.4	73.0 ± 0.4
C/C=C(\C)O[SiH3]	-1.2 ± 0.4	117.3 ± 0.4